Computed reactions, easiest found (electronic energies, gas phase; reactants and products apart; closed-shell steps only)

product, barrier, reaction energy (kJ/mol)

Reactions of N[C@@H]1CO[C@]12COC=N2
NC1COC/C1=N\C=O	226 ± 3	-35 ± 3
C=O.N/C=C1\COC=N1	240 ± 3	48 ± 3  (retro-[2+2] cycloaddition)
C=CN.O=C1COC=N1	243 ± 9	-16 ± 3  (retro-[2+2] cycloaddition)
NC1CO/C(=N/C=O)C1	250 ± 3	-98 ± 3


Reactions of Cl[C@@H]1C=N[C@H]1Cl.FC1=C2CC12F
FC1=C(F)[C@@]2(C1)N=C[C@@H](Cl)[C@@H]2Cl	182 ± 4	-398 ± 4


Reactions of C[C@@]1(ON)OCC=C[C@@H]1N
C=C/C=C/N.CC(=O)ON	207 ± 3	11 ± 3  (retro-[4+2] cycloaddition)
C[C@@]1(ON)OCC=[C-][C@@H]1[NH3+]	294 ± 3	286 ± 3  ([1,3] hydrogen shift)
C/C(ON)=C(N)/C=C\CO	306 ± 3	63 ± 3
C=C1OCC=CC1N.NO	307 ± 3	111 ± 3
C[C@@]1(ON)OCC[C@@H]2N[C@@H]21	340 ± 3	45 ± 3
CC(ON)OC/C=C\C=N	457 ± 3	71 ± 3